Calculated reactions (gas phase, electronic energies; relative to separate molecules; closed-shell steps only)

Reactions of C=CCNC(=O)C(N)C(C)=O
1. C=CCNC(=O)C(N)C(=C)O; barrier 72.3 ± 0.8 kcal/mol  ([1,3] hydrogen shift)
2. CC(=O)C1NCCCNC1=O; barrier 76.2 ± 0.8 kcal/mol
3. C=CCNC(N)C(C)=O.[C-]#[O+]; barrier 95.8 ± 2.1 kcal/mol  (loss of carbon monoxide)
4. C=C.C=NC(=O)C(N)C(C)=O; barrier 105.8 ± 0.8 kcal/mol  (loss of ethylene)

Reactions of CC(O)/N=C1/CN=NCN1
1. C/C=N/C1=NCN=NC1.O; barrier 26.9 ± 0.7 kcal/mol  (loss of water)
2. C=NN=C.CC(O)N=C=N; barrier 73.8 ± 0.7 kcal/mol  (retro-[4+2] cycloaddition)
3. CC(O)/N=C1/CN=[NH+]C[N-]1; barrier 78.0 ± 0.7 kcal/mol  (hydrogen shift)

Reactions of CCOC(C)(O)C#CCP
1. CC(=O)C#CCP.CCO; barrier 43.4 ± 0.7 kcal/mol  (loss of ethanol)
2. CC(O)=C=CCP.CC=O; barrier 46.5 ± 0.7 kcal/mol  (loss of acetaldehyde)
3. CC(O)=C=C1CP1.CCO; barrier 56.7 ± 0.7 kcal/mol  (loss of ethanol)
4. C#CCP.CCOC(C)=O; barrier 60.2 ± 0.7 kcal/mol
5. CCOC(C)=C=C=CP.O; barrier 65.9 ± 0.7 kcal/mol  (loss of water)

Reactions of CC(=O)OC(N)C(=O)NC[SiH3]
1. CC(=O)O.N=CC(=O)NC[SiH3]; barrier 33.3 ± 0.8 kcal/mol  (loss of acetic acid)
2. CC(=O)O[C@@H](N)[C@@H]1NC[SiH2]O1; barrier 48.9 ± 0.8 kcal/mol
3. C[C@@]1(O)O[C@@H](N)C(=O)N1C[SiH3]; barrier 55.3 ± 0.8 kcal/mol
4. CC(=O)N(C[SiH3])C(=O)C(N)O; barrier 63.9 ± 0.8 kcal/mol
5. C=C=O.NC(O)C(=O)NC[SiH3]; barrier 73.9 ± 0.8 kcal/mol  (loss of ketene)

Reactions of CC(=O)OC(N)C(=O)NCCC#N
1. C=C=N.C=NC(=O)C(N)OC(C)=O; barrier 70.2 ± 0.9 kcal/mol
2. C=C=O.N#CCCNC(=O)C(N)O; barrier 72.5 ± 0.9 kcal/mol  (loss of ketene)
3. CC(=O)OC(N)C(=O)N1CCC1=N; barrier 79.6 ± 0.9 kcal/mol
4. CC(=O)OC(N)C(=O)NCC=C=N; barrier 93.8 ± 0.9 kcal/mol
5. C=NC(=O)C(N)OC(C)=O.CC#N; barrier 109.3 ± 0.9 kcal/mol

Reactions of NCC(=O)NCO
1. C=O.N=C(O)CN; barrier 31.2 ± 0.5 kcal/mol  (loss of formaldehyde)
2. NC/C(O)=N\CO; barrier 50.7 ± 0.5 kcal/mol  ([1,3] hydrogen shift)
3. C=NC(=O)CN.O; barrier 62.1 ± 0.5 kcal/mol  (loss of water)
4. C=O.NCC(N)=O; barrier 62.7 ± 0.5 kcal/mol  (loss of formaldehyde)
5. NCC1(O)NCO1; barrier 63.9 ± 0.5 kcal/mol
6. N=C(CN)OCO; barrier 67.2 ± 0.5 kcal/mol  ([1,3] shift of a group)
7. N/C=C(/O)NCO; barrier 67.5 ± 0.5 kcal/mol  ([1,3] hydrogen shift)

Reactions of CC1N=C1N.CCNN(C)S
1. CC1NC1=N.CCNN(C)S; barrier 20.8 ± 0.8 kcal/mol

Reactions of C#CCCNC.S[C@H]1[C@H]2B[C@@H]12
1. CNCC/C=C/B1[C@@H]2[C@H](S)[C@H]12; barrier 13.3 ± 0.8 kcal/mol  (addition)
2. B=C[C@@H](S)[C@H]1C=C1CCNC; barrier 31.0 ± 0.8 kcal/mol
3. C=C(CCNC)S[C@@H]1[C@@H]2B[C@@H]21; barrier 60.1 ± 2.1 kcal/mol  (addition)